Lowest calculated barriers found (gas phase, electronic energies; products apart; machine-learned potential, ±3 kJ/mol)

**S=C1N=C2OC2[SiH2]1**
* N#CS[SiH2]C=C=O, Ea = 8 kJ/mol, energy change -342 kJ/mol

**C/C(=C/F)C(O)(Cl)CO**
* C/C(=C/F)C(=O)CO.Cl, Ea = 96 kJ/mol, energy change 26 kJ/mol  (loss of hydrogen chloride)
* C[C@H]1[C@@H](F)OC[C@]1(O)Cl, Ea = 309 kJ/mol, energy change -62 kJ/mol
* CC(Cl)(CF)C(=O)CO, Ea = 311 kJ/mol, energy change -35 kJ/mol
* C/C(=C(\Cl)CO)C(O)F, Ea = 324 kJ/mol, energy change -8 kJ/mol  ([1,3] shift of a group)
* C[C@]1(CF)O[C@@]1(Cl)CO, Ea = 340 kJ/mol, energy change 63 kJ/mol
* CC(=C/F)/C(Cl)=C/O.O, Ea = 349 kJ/mol, energy change 56 kJ/mol  (loss of water)

**CNC#CN=C=C(C)O**
* CNC#C/N=C/C(C)=O, Ea = 156 kJ/mol, energy change -128 kJ/mol  ([1,3] hydrogen shift)
* CN/C=C1N=C\1C(C)=O, Ea = 179 kJ/mol, energy change -69 kJ/mol
* C#CNC.CC(=O)C#N, Ea = 180 kJ/mol, energy change -87 kJ/mol
* C=C(O)[C]N=C=CNC, Ea = 242 kJ/mol, energy change 4 kJ/mol  ([1,6] hydrogen shift)
* C=C(O)/C=N\C#CNC, Ea = 255 kJ/mol, energy change -89 kJ/mol  ([1,3] hydrogen shift)
* CC#CN=C=C(O)NC, Ea = 315 kJ/mol, energy change -10 kJ/mol  ([1,5] shift of a group)